Calculated relative energies of isomers, kcal/mol (gas phase, electronic energies; best shapes found; from a machine-learned potential, ±0.5 kcal/mol)

isomer,energy
C#CC(C)(C#N)C(=C)C,0
C#CC(C)(C#N)CC=C,1
C#CC(C)(C#N)C1CC1,6

isomer,energy
C=C(C=C=S)CO,0
C=CC(=C=S)CO,0
OCC1=CCC1=S,2
O/C=C1\CC=C1S,5
OC[C@@]12C[C@@H]1C2=S,19
S[C@]12OC[C@]13C[C@@H]32,48
OCC12CC1=C2S,53